Computed activation energies (gas phase, no zero-point energy; closed-shell steps only; from a machine-learned potential)

From N=C(CC1CO1)c1ccc(Cl)cc1

| product | barrier (kcal/mol) |
|---|---|
| N=C(CCC=O)c1ccc(Cl)cc1 | 62 ± 2 |
| CC(=O)CC(=N)c1ccc(Cl)cc1 | 64 ± 2 |
| N=C1C[C@@H]2O[C@@H]2[C@@H]2C=C1CC=C2Cl | 99 ± 1 |
| Clc1ccccc1.N#CCC1CO1 | 103 ± 1 |